Loss of hydrogen fluoride: 14 computed examples (gas phase, no zero-point energy; products apart, ions in contact; closed-shell steps only; ±3 kJ/mol)

(reaction energy; kJ/mol)
OC(F)C1=C(F)OCCC1>>F.O=CC1=C(F)OCCC1  +18
NC([O-])(F)COC(F)(F)F>>F.N=C([O-])COC(F)(F)F  -79
CC1(F)CCSC1>>CC1=CSCC1.F  +61
CCC(F)(C=S)CN>>C/C=C(/C=S)CN.F  +38
OC#C[C@@]1(F)O[C@@H](Br)N=C1O>>F.O=C=C=C1OC(Br)N=C1O  -63
O/C(F)=C1/CC1O>>F.O=C=C1CC1O  +21
C=CO[C@@](C)(F)O[C@H](C)F>>C=COC(C)(F)OC=C.F  +93
C=C=C(C)C(F)(S)N(C)O>>C=C=C(C)C(=S)N(C)O.F  -30
C=CC(F)(Cl)SS>>C=CC(Cl)=S=S.F  +50
CC1=NO[C@@](C)(F)[C@H]2CN12>>C=C1ON=C(C)N2CC12.F  +93
CC[C@@](F)(SNC)[C@H](N)Cl>>C/C=C(/SNC)C(N)Cl.F  +55
C=C(C=S)C1(F)CC1>>C=C(C=S)C1=CC1.F  +136
COC1(F)CCOC1>>COC1=CCOC1.F  +77
CN/C(C)=C\N(C)F>>C/N=C/C(C)=N/C.F  -152